Lowest calculated barriers found (gas phase, electronic energies; products apart; ±2 kJ/mol)

reaction, barrier, reaction energy (kJ/mol)
C=CC[SiH2]CC(C)=O -> CC1=C[SiH2]CC(C)O1 | 178 | -17
C=CC[SiH2]CC(C)=O -> C=C1C[SiH2]CCCO1 | 230 | +32
C=CC[SiH2]CC(C)=O -> C=CC[SiH2]/C=C(/C)O | 260 | +40
C=CC[SiH2]CC(C)=O -> C=CC[SiH]=C.CC=O | 295 | +216